Calculated reactions, lowest barriers found (gas phase, no zero-point energy; reactants and products apart; closed-shell steps only)

reaction, barrier, reaction energy (eV)
CC1CCB(NN)O1 -> C=CCCB(O)NN | 2.97 ± 0.02 | 0.42 ± 0.02
CC1CCB(NN)O1 -> CC(=O)CCBNN | 3.35 ± 0.03 | 1.63 ± 0.02
CC1CCB(NN)O1 -> C/C=C/CB(O)NN | 3.52 ± 0.02 | 0.30 ± 0.02
CC1CCB(NN)O1 -> CCC(C)O/B=N/N | 3.55 ± 0.02 | 1.85 ± 0.02
CC1CCB(NN)O1 -> C/C=C\CB(O)NN | 3.87 ± 0.02 | 0.33 ± 0.02
CC1CCB(NN)O1 -> CC1CCNB(N)O1 | 4.63 ± 0.09 | -2.03 ± 0.02
C#C[C@]1(C=O)CCO[C@@H](F)C1 -> C=C=C1CCOC(F)C1.[C-]#[O+] | 2.07 ± 0.03 | -0.11 ± 0.03
C#C[C@]1(C=O)CCO[C@@H](F)C1 -> O=CC=C=C1CCOC(F)C1 | 2.50 ± 0.03 | -0.29 ± 0.03
C#C[C@]1(C=O)CCO[C@@H](F)C1 -> C#CC1(C=O)C=COCC1.F | 2.54 ± 0.03 | 0.81 ± 0.03
C#C[C@]1(C=O)CCO[C@@H](F)C1 -> C=C=C(C=O)CCOC(=C)F | 3.10 ± 0.09 | 0.63 ± 0.03
C#C[C@]1(C=O)CCO[C@@H](F)C1 -> C#C[C@@](C=C)(C=O)C[C@@H](O)F | 3.62 ± 0.03 | 0.62 ± 0.03
C#C[C@]1(C=O)CCO[C@@H](F)C1 -> C#CC(C=O)(/C=C\F)CCO | 3.84 ± 0.03 | 1.14 ± 0.03
CC(C)OCCCl -> C=COC(C)C.Cl | 2.66 ± 0.02 | 0.62 ± 0.02
CC(C)OCCCl -> C=CC.OCCCl | 2.93 ± 0.02 | 0.76 ± 0.02
CC(C)OCCCl -> C=C(C)OCC.Cl | 3.33 ± 0.02 | 0.51 ± 0.02
CC(C)OCCCl -> CC1CCCO1.Cl | 3.43 ± 0.02 | 0.05 ± 0.02
CC(C)OCCCl -> CCC.O=CCCl | 3.96 ± 0.09 | 0.40 ± 0.02
COC(=N)/C(O)=C(\N)ON -> CO/C(N)=C(\O)C(=N)ON | 0.64 ± 0.03 | 0.12 ± 0.03
COC(=N)/C(O)=C(\N)ON -> CO.N=C=C(O)C(=N)ON | 2.21 ± 0.03 | 1.53 ± 0.03
C=NC1=C(CC(C)=O)CCC1 -> C[C@]12C[C@]13CCCC3=NCO2 | 1.34 ± 0.03 | 0.34 ± 0.03
C=NC1=C(CC(C)=O)CCC1 -> C/N=C1/CCC/C1=C/C(C)=O | 1.62 ± 0.03 | 0.26 ± 0.03
C=NC1=C(CC(C)=O)CCC1 -> C=C1CC2=C(CCC2)NCO1 | 1.82 ± 0.03 | 0.18 ± 0.03
C=NC1=C(CC(C)=O)CCC1 -> CC(=O)CC12CCCC1=NC2 | 2.08 ± 0.03 | 0.79 ± 0.03
C=C1CCOC/C1=C/C#N -> C1=CC2=C(CCOC2)CN=1 | 2.40 ± 0.03 | 1.89 ± 0.03
C=CC(N)C(=O)N=N -> N/C=C/CNN=C=O | 1.15 ± 0.03 | -0.52 ± 0.02
C=CC(N)C(=O)N=N -> C=CC(N)[C]O.N#N | 1.23 ± 0.02 | -0.03 ± 0.02
C=CC(N)C(=O)N=N -> C=CC=N.NN=C=O | 1.52 ± 0.03 | 0.30 ± 0.02
CC12CCC=C(CO1)O2 -> CC(=O)CCC1CC1=O | 1.70 ± 0.02 | -0.24 ± 0.02
CC12CCC=C(CO1)O2 -> C=CC(=O)COC(=C)C | 1.74 ± 0.02 | -0.35 ± 0.02
CC12CCC=C(CO1)O2 -> CC1=CCC=C(CO)O1 | 2.49 ± 0.02 | -0.93 ± 0.02
C=C(Br)C#CS.O=C1NC2=C1C2 -> O=C1N[C@]23C[C@]12CC(Br)=C=C3S | 0.00 ± 0.04 | -4.22 ± 0.04
C=C1C(=O)N[C@H](C)[C@@H]1C=O -> CC1=CC(C)NC1=O.[C-]#[O+] | 1.87 ± 0.03 | -0.31 ± 0.03
C=C1C(=O)N[C@H](C)[C@@H]1C=O -> C=C1C(O)=N[C@H](C)[C@@H]1C=O | 2.27 ± 0.03 | 0.44 ± 0.03
C=C1C(=O)N[C@H](C)[C@@H]1C=O -> C=C1C(=O)NC(C)/C1=C/O | 2.92 ± 0.03 | 0.11 ± 0.03
C=C1C(=O)N[C@H](C)[C@@H]1C=O -> C=CNC(=O)/C(C)=C/C=O | 3.07 ± 0.03 | 0.59 ± 0.03
C=C1C(=O)N[C@H](C)[C@@H]1C=O -> CC1=[NH+]C([O-])=C(C)C1C=O | 3.42 ± 0.03 | 1.15 ± 0.03
C=C1C(=O)N[C@H](C)[C@@H]1C=O -> C=CC(C=O)C(=C)C(=N)O | 3.55 ± 0.03 | 1.23 ± 0.03
CC(N=S)OCC(C)(C)F -> C/C=N/S.CC(C)(F)C=O | 1.24 ± 0.09 | -0.30 ± 0.09
CC(N=S)OCC(C)(C)F -> C/C=N\S.CC(C)(F)C=O | 1.79 ± 0.09 | -0.28 ± 0.09
CC(N=S)OCC(C)(C)F -> C/C(=N\S)OCC(C)(C)F | 2.15 ± 0.09 | -1.18 ± 0.09
CC(N=S)OCC(C)(C)F -> C=C(C)COC(C)N=S.F | 2.51 ± 0.09 | 0.80 ± 0.09
CC(N=S)OCC(C)(C)F -> C=CN=S.CC(C)(F)CO | 3.02 ± 0.09 | 0.68 ± 0.09
CCC(C)(C)[C@]1(N)C[C@@H]1C -> CCC(C)(C)[C@]1([NH3+])[CH-][C@@H]1C | 3.15 ± 0.03 | 3.02 ± 0.03
CCC(C)(C)[C@]1(N)C[C@@H]1C -> C=C(C(C)N)C(C)(C)CC | 3.57 ± 0.03 | -0.37 ± 0.03
CCC(C)(C)[C@]1(N)C[C@@H]1C -> CC1CCC(C)(C)[C-]([NH3+])C1 | 4.60 ± 0.04 | 1.41 ± 0.03